Easiest calculated reactions found for C=C=CCC(=O)O, by partner (electronic energies, gas phase; reactants and products apart; closed-shell steps only; machine-learned potential)

barrier and reaction energy in kJ/mol
acetic acid → C=C(CCC(=O)O)OC(C)=O   145 ± 2   -113 ± 2
methylborane → C=CC1CC(=[OH+])O[BH-]1C   -21 ± 3   -223 ± 3
water → C=C=CCC(O)(O)O   175 ± 1   4 ± 1
hydrogen fluoride → C=C=CCC(O)(O)F   136 ± 2   -4 ± 2
isoprene → C=C1CC=C(C)CC1CC(=O)O   104 ± 2   -239 ± 2
vinyl alcohol → C/C(=C\CC(=O)O)CC=O   102 ± 2   -190 ± 2
N,N-dimethylvinylamine → C#CC(CCN(C)C)CC(=O)O   143 ± 4   -80 ± 4
ammonia → C=C=CCC(N)(O)O   156 ± 2   7 ± 2
aniline → C=C[C@H](CC(=O)O)[C@H]1C=CC=CC1=N   183 ± 4   -32 ± 4
hydroxylamine → C=C=CCC(=O)ON.O   187 ± 3   -8 ± 3
phosphaethene → C=C(/C=C/C(=O)O)PC   63 ± 3   -194 ± 3
nitrone → C=C1CN(C)OC1CC(=O)O   50 ± 3   -182 ± 3
imidazole → C=C1[C@H](CC(=O)O)[C@H]2C=N[C@@H]1N2   112 ± 4   -76 ± 4
hydrogen bromide → C=C=CCC(O)(O)Br   88 ± 2   15 ± 2
dimethylborane → CB(C)C/C=C\CC(=O)O   12 ± 3   -196 ± 3